Calculated reactions, lowest barriers found (gas phase, no zero-point energy; reactants and products apart; closed-shell steps only; machine-learned potential)

product, barrier, reaction energy (kcal/mol)

CC1=C(F)NC1.ClC1=CCS[C]1
CC1=C(F)N(C2SCC=C2Cl)C1	7.1 ± 0.8	-54.4 ± 0.8  (addition)

* * *

OC/C=C1/CN1.[O-]/C=C1\OC=[S+]1
O=C[C@@]12O[C@@H](S1)[C@H](CO)[C@@]21CN1	9.7 ± 0.9	-62.7 ± 0.9  (cycloaddition)
[NH-]/C(=C\CO)CC1OC(C=O)=[S+]1	38.0 ± 2.2	-38.1 ± 2.2

* * *

C#CC(O)O.NC1=C(O)CC1
C=C(C(O)O)C1(N)CCC1=O	20.7 ± 0.8	-54.7 ± 0.8  (addition)

* * *

CC1C=C(Br)CO1
C=C/C=C(/Br)CO	66.3 ± 0.5	+8.5 ± 0.5
C=C(Br)CC(C)=O	67.0 ± 2.1	-5.3 ± 0.5
C[C@@H]1C=C[C@H](Br)O1	79.8 ± 0.5	-6.5 ± 0.5

* * *

C[C@@H]1OC[C@@H]2[C@H](Cl)[C@@H]21
CC1=CC(Cl)CCO1	73.3 ± 2.1	-19.9 ± 0.6

* * *

O=C(F)SCP
C=P.OC(F)=S	47.8 ± 0.4	+34.2 ± 0.4
OC1(F)PCS1	69.4 ± 0.5	+16.3 ± 0.4
O=CSCPF	69.8 ± 0.4	-9.1 ± 0.4
FC1OPCS1	79.4 ± 0.4	-5.2 ± 0.4

* * *

C=C/C(Cl)=C/C/C(N)=C\C
C[C@@H]1CC=C(Cl)[C@@H]2C[C@]12N	44.4 ± 0.7	-8.7 ± 0.7
C[C@@H]1CC=C(Cl)[C@H]2C[C@]12N	45.0 ± 0.7	+25.5 ± 0.7

* * *

CNC(O)ON
CN.NOC=O	37.1 ± 0.4	+3.8 ± 0.4  (loss of methylamine)
C/[NH+]=C/O[NH-].O	44.0 ± 0.4	+38.0 ± 0.5  (loss of water)
C/N=C\O.NO	50.5 ± 0.4	+14.1 ± 0.4
C/N=C/ON.O	55.8 ± 0.5	+9.3 ± 0.4  (loss of water)
CNC(=O)ON.[H][H]	70.9 ± 0.4	+1.5 ± 0.4  (loss of hydrogen)

* * *

C=C1CCC1.CCC(C)CN
C[C@@H](CN)[C@@H](C)CC1CCC1	91.7 ± 0.8	-23.7 ± 0.8  (addition)

* * *

CCC(F)(CF)C(=N)Cl
CCC(F)(C#N)CF.Cl	47.4 ± 0.6	+7.1 ± 0.6  (loss of hydrogen chloride)
C=C.N/C(Cl)=C(/F)CF	61.5 ± 0.6	+40.1 ± 0.6  (loss of ethylene)
C=C.N/C(Cl)=C(\F)CF	64.9 ± 0.6	+36.8 ± 0.6  (loss of ethylene)
C/C=C(\CF)C(=N)Cl.F	66.4 ± 0.6	+13.7 ± 0.6  (loss of hydrogen fluoride)
CC/C(=C\F)C(=N)Cl.F	69.5 ± 0.6	+9.5 ± 0.6  (loss of hydrogen fluoride)
CC/C(=C/F)C(=N)Cl.F	70.2 ± 0.6	+15.2 ± 0.6  (loss of hydrogen fluoride)
CCC(F)(Cl)CF.[C-]#[NH+]	93.5 ± 0.6	+26.8 ± 0.6
CCN/C(Cl)=C(/F)CF	99.8 ± 0.6	+17.7 ± 0.6  ([1,3] shift of a group)

* * *

N=C1NC/C1=N/N
N=NC1=C(N)NC1	23.3 ± 0.5	+12.3 ± 0.5  ([1,5] hydrogen shift)
N#C/C(CN)=N\N	77.2 ± 0.5	-15.2 ± 0.5

* * *

C[C@@H]1[C@H](C)[C@@H](C)[C@@]1(O)F
CC1[C@@H](C)C(=O)[C@@H]1C.F	41.1 ± 0.6	+9.2 ± 0.6  (loss of hydrogen fluoride)
CC[C@@H](C)[C@@H](C)C(=O)F	72.9 ± 0.6	-18.1 ± 0.6
CC[C@H](C)[C@@H](C)C(=O)F	73.9 ± 0.6	-18.8 ± 0.6